[R]c1ccccn1 with hydrogen cyanide ([4+2] cycloaddition): calculated barriers against R (gas phase, electronic energies; relative to separate molecules; lowest routes found; ±0.8 kcal/mol)

R = trifluoromethyl: C#N.FC(F)(F)c1ccccn1 → FC(F)(F)C1=N[C@@H]2C=C[C@H]1C=N2

barrier, reaction energy (kcal/mol)
- methylthio  36.9  12.1
- 2-thienyl  38.2  14.4
- acetyl  38.6  15.2
- hydroxymethyl  38.6  14.3
- propargyl  38.7  14.7
- oxiranyl  38.7  14.7
- bromo  39.0  15.4
- trifluoromethoxy  39.3  15.9
- trifluoromethyl  40.3  16.5
- methoxycarbonyl  40.9  16.1